Computed reactions and their energies (electronic energies, gas phase; relative to separate molecules; products apart, ions in contact; closed-shell steps only; machine-learned potential)

# O[C@H](CF)[C@H](O)CF

| product | reaction energy (eV) | kind |
|---|---|---|
| C=C(O)C(O)CF.F | +0.48 ± 0.02 | loss of hydrogen fluoride |
| FC[C@H]1O[C@@H]1CF.O | +1.22 ± 0.02 | loss of water |
| O.O/C(=C/CF)CF | +0.65 ± 0.02 | loss of water |
| F.O=CCC(O)CF | +0.10 ± 0.02 | loss of hydrogen fluoride |
| O.OC(/C=C\F)CF | +0.68 ± 0.02 | loss of water |
| O=C(CF)C(O)CF.[H][H] | +1.13 ± 0.02 | loss of hydrogen |


# O=C([O-])CC(=O)C(F)(F)F

| product | reaction energy (eV) | kind |
|---|---|---|
| C=C([O-])C(F)(F)F.O=C=O | +0.15 ± 0.03 | dissociation |
| C=C=O.O=C([O-])C(F)(F)F | +0.65 ± 0.03 | loss of ketene |
| O=C(/C=C(/[O-])O)C(F)(F)F | -0.61 ± 0.03 | [1,3] hydrogen shift |
| O=C(/C=C(\[O-])O)C(F)(F)F | +0.03 ± 0.03 | [1,3] hydrogen shift |
| O=C1CC([O-])(F)C(F)(F)O1 | -0.03 ± 0.03 |  |
| [O-]C1=CC(O)(C(F)(F)F)O1 | +1.26 ± 0.03 |  |


# O=C([O-])CC(=O)c1cccs1

| product | reaction energy (eV) | kind |
|---|---|---|
| C=C([O-])c1cccs1.O=C=O | +0.62 ± 0.03 | dissociation |
| O=C1CC([O-])=C2SC=CC2O1 | +1.02 ± 0.03 | ring closure (ring of 6) |
| C=C([O-])OC(=O)c1cccs1 | +0.95 ± 0.03 | [1,3] shift of a group |
| O=C1CC(=O)/C(=C\C=C/[S-])O1 | +0.68 ± 0.03 |  |


# C[C@@H](O)[C@H](C)O

| product | reaction energy (eV) | kind |
|---|---|---|
| C=CC(C)O.O | +0.73 ± 0.01 | loss of water |
| CC(C)C=O.O | +0.24 ± 0.01 | loss of water |
| C/C=C(/C)O.O | +0.43 ± 0.01 | loss of water |
| CC(=O)C(C)O.[H][H] | +0.89 ± 0.01 | loss of hydrogen |
| C.CC(O)C=O | +0.53 ± 0.01 | loss of methane |
| CC=O.CCO | +0.79 ± 0.01 | loss of acetaldehyde |


# CC/C=C(/C)O[SiH2]CO

| product | reaction energy (eV) | kind |
|---|---|---|
| CCCC1(C)OC[SiH2]O1 | -0.57 ± 0.03 |  |
| CC[C@H]1OC[SiH2]O[C@H]1C | -0.32 ± 0.03 |  |


# CC(=O)/C=C/S.FC1(OCl)PS1

| product | reaction energy (eV) | kind |
|---|---|---|
| C/C(O)=C/[C@H](S)P1S[C@@]1(F)OCl | -0.89 ± 0.04 | addition |